Calculated reactions, lowest barriers found (gas phase, no zero-point energy; reactants and products apart; closed-shell steps only)

Start: [BH3-]O/C(C)=C\C=[O+]/C(C)=O
→ BO/C(C)=C\COC(C)=O: barrier 13 ± 1 kcal/mol, reaction energy -34 ± 1 kcal/mol

Start: CN=C=C=C(NC)NN
→ CN=C=C/C(=N/C)NN: barrier 38 ± 1 kcal/mol, reaction energy -11 ± 1 kcal/mol
→ C/N=C(/C#CNC)NN: barrier 40 ± 1 kcal/mol, reaction energy 5 ± 1 kcal/mol
→ CNC#C[C-](NC)[NH+]=N: barrier 47 ± 1 kcal/mol, reaction energy 18 ± 1 kcal/mol
→ CN=C=C=C([N-]N)[NH2+]C: barrier 48 ± 1 kcal/mol, reaction energy 27 ± 1 kcal/mol
→ CN=C=C=C([N-]C)[NH2+]N: barrier 50 ± 1 kcal/mol, reaction energy 32 ± 1 kcal/mol

Start: CC(C)OC#CCCl
→ C=CC.O=C=CCCl: barrier 32 ± 1 kcal/mol, reaction energy -10 ± 1 kcal/mol
→ C=C=C(Cl)OC(C)C: barrier 45 ± 1 kcal/mol, reaction energy -5 ± 1 kcal/mol
→ C=CC.OC#CCCl: barrier 58 ± 1 kcal/mol, reaction energy 21 ± 1 kcal/mol
→ CC(C)=[O+]/[C-]=C/CCl: barrier 62 ± 1 kcal/mol, reaction energy 32 ± 1 kcal/mol

Start: C[BH2-][SH+]CS(C)=O
→ C[BH2-]SC[S+](C)O: barrier 7 ± 1 kcal/mol, reaction energy 3 ± 1 kcal/mol
→ C[BH2-][SH+][CH-][S+](C)O: barrier 47 ± 1 kcal/mol, reaction energy 21 ± 1 kcal/mol
→ [CH2-][S+](O)C[SH+][BH2-]C: barrier 52 ± 1 kcal/mol, reaction energy 30 ± 1 kcal/mol

Start: C=C1[C@@H](C)[C@@H]1Cl.N=C(O)C(=N)F
→ C[C@H]1[C@H](Cl)[C@@]1(C)NC(=O)C(=N)F: barrier 33 ± 1 kcal/mol, reaction energy -45 ± 1 kcal/mol
→ C[C@H]1C(Cl)=C1C[C@@](N)(O)C(=N)F: barrier 53 ± 1 kcal/mol, reaction energy -2 ± 1 kcal/mol

Start: COC(N)CP
→ CO.N=CCP: barrier 58 ± 1 kcal/mol, reaction energy 17 ± 1 kcal/mol
→ C=CN.COP: barrier 59 ± 1 kcal/mol, reaction energy 13 ± 1 kcal/mol
→ CO/C=C/P.N: barrier 69 ± 1 kcal/mol, reaction energy 17 ± 1 kcal/mol
→ COC=N.CP: barrier 81 ± 1 kcal/mol, reaction energy 10 ± 1 kcal/mol

Start: CNC1CN1
→ C/N=C/CN: barrier 45 ± 1 kcal/mol, reaction energy -17 ± 1 kcal/mol
→ CNCC=N: barrier 55 ± 2 kcal/mol, reaction energy -13 ± 1 kcal/mol
→ C1=NC1.CN: barrier 57 ± 1 kcal/mol, reaction energy 29 ± 1 kcal/mol
→ CN/C=C/N: barrier 62 ± 1 kcal/mol, reaction energy -13 ± 1 kcal/mol

Start: C=NC(C)(N)S
→ C=[NH+]C(C)(N)[S-]: barrier 28 ± 1 kcal/mol, reaction energy 18 ± 1 kcal/mol
→ C=NC(C)([NH3+])[S-]: barrier 28 ± 1 kcal/mol, reaction energy 16 ± 1 kcal/mol
→ C/C(N)=N\CS: barrier 33 ± 1 kcal/mol, reaction energy -12 ± 1 kcal/mol
→ CN1SC1(C)N: barrier 64 ± 2 kcal/mol, reaction energy 10 ± 1 kcal/mol

Start: C[C@@](F)(C(=O)F)[C@@H](S)Br
→ Br.CC(F)(C=S)C(=O)F: barrier 44 ± 1 kcal/mol, reaction energy 20 ± 1 kcal/mol

Start: N=CNC(N)OCCN
→ N=C[N-]C([NH3+])OCCN: barrier 45 ± 1 kcal/mol, reaction energy 30 ± 1 kcal/mol
→ N=CNC=N.NCCO: barrier 48 ± 1 kcal/mol, reaction energy 11 ± 1 kcal/mol
→ N=C/N=C/N.NCCO: barrier 49 ± 1 kcal/mol, reaction energy 10 ± 1 kcal/mol
→ N/C=N/C(N)OCCN: barrier 51 ± 1 kcal/mol, reaction energy -1 ± 1 kcal/mol

Start: CC1=C[C@@H](C)S[C@H]1N
→ C/C(=C\N)[C@@H]1S[C@@H]1C: barrier 49 ± 1 kcal/mol, reaction energy 15 ± 1 kcal/mol
→ C/C(C=N)=C/C(C)S: barrier 51 ± 1 kcal/mol, reaction energy 16 ± 1 kcal/mol
→ C/C(=C\N)C(C)C=S: barrier 62 ± 1 kcal/mol, reaction energy 19 ± 1 kcal/mol
→ C/C=C/C(C)(N)C=S: barrier 66 ± 1 kcal/mol, reaction energy 21 ± 1 kcal/mol
→ C/C=C\C(C)=C(\N)S: barrier 73 ± 2 kcal/mol, reaction energy 18 ± 1 kcal/mol

Start: BrC1CCNS1
→ Br.C1CN2SC12: barrier 63 ± 1 kcal/mol, reaction energy 46 ± 1 kcal/mol
→ Br[C-]1CC[NH2+]S1: barrier 70 ± 1 kcal/mol, reaction energy 66 ± 1 kcal/mol
→ NC/C=C\SBr: barrier 71 ± 1 kcal/mol, reaction energy 6 ± 1 kcal/mol
→ C=NSC(C)Br: barrier 105 ± 1 kcal/mol, reaction energy 12 ± 1 kcal/mol